Calculated reactions, lowest barriers found (gas phase, no zero-point energy; reactants and products apart; closed-shell steps only; machine-learned potential, ±0.5 kcal/mol)

# C[SiH2]C(=O)NO

| product | reaction energy (kcal/mol) | barrier (kcal/mol) |
|---|---|---|
| C[SiH2]/C(O)=[NH+]/[O-] | 8 | 12 |
| C[SiH2]/C(O)=N\O | 4 | 44 |
| C[SiH2]N=C=O.O | -61 | 51 |
| C/[SiH]=C(/O)NO | 42 | 58 |

* * *

# C=C=C(C)C(=C)NCC

| product | reaction energy (kcal/mol) | barrier (kcal/mol) |
|---|---|---|
| C=C.C=C=C(C)C(C)=N | 17 | 57 |

* * *

# CN(C)/C=N/N.N/C=C/CBr

| product | reaction energy (kcal/mol) | barrier (kcal/mol) |
|---|---|---|
| CN(/C=N/N)CC(N)CCBr | -19 | 84 |